Lowest calculated barriers found (gas phase, no zero-point energy; reactants and products apart; closed-shell steps only; from a machine-learned potential)

From CCC(F)(CN)ON

| product | barrier (eV) | reaction energy (eV) |
|---|---|---|
| C/C=C(/CN)ON.F | 2.14 ± 0.02 | 0.95 ± 0.02 |

From CC(O)C1(C)OCO1

| product | barrier (eV) | reaction energy (eV) |
|---|---|---|
| C=O.CC(=O)C(C)O | 1.64 ± 0.01 | -0.06 ± 0.01 |
| C=CC1(C)OCO1.O | 3.23 ± 0.02 | 0.77 ± 0.01 |
| CC1OCO1.CC=O | 4.22 ± 0.01 | 0.87 ± 0.01 |
| CC(C)C1(O)OCO1 | 4.45 ± 0.01 | -0.46 ± 0.01 |

From CC(C)(O)C(C)([OH2+])c1ccc(Cl)cc1

| product | barrier (eV) | reaction energy (eV) |
|---|---|---|
| CC(C)([OH2+])C(C)(O)c1ccc(Cl)cc1 | 0.16 ± 0.04 | -0.04 ± 0.04 |

From C[C@]1(O)C2=N[C@]21O

| product | barrier (eV) | reaction energy (eV) |
|---|---|---|
| CC(O)([C]O)C#N | 0.60 ± 0.02 | -0.59 ± 0.02 |
| CC(O)=C=N[C]O | 1.10 ± 0.02 | 0.05 ± 0.02 |

From C=C1C[C@H](C)[C@]1(C)CCN

| product | barrier (eV) | reaction energy (eV) |
|---|---|---|
| C=C[C@]1(C)C(=C)C[C@@H]1C.N | 2.99 ± 0.03 | 0.58 ± 0.03 |

From C#CC(=C)SN.CN1[C@H]2NN[C@H]21

| product | barrier (eV) | reaction energy (eV) |
|---|---|---|
| CC(=C=C[C@]12NN[C@H]1N2C)SN | 2.61 ± 0.04 | -1.27 ± 0.04 |
| C#C[C@H](CN1N[C@H]2[C@@H]1N2C)SN | 3.34 ± 0.04 | -0.79 ± 0.04 |